Calculated reaction energies (electronic energies, gas phase; products apart; closed-shell steps only; ±0.4 kcal/mol)

Reactant: C=N/C(Cl)=C(\C)C(N)N=C
Product: C=N.C=N/C(Cl)=C(\C)C=N
Reaction energy: 15.3 kcal/mol

Reactant: CC(P)ON
Product: CC=P.NO
Reaction energy: 14.8 kcal/mol

Reactant: CC(P)ON
Product: C=CP.NO
Reaction energy: 17.5 kcal/mol

Reactant: CC(P)ON
Product: CC(=O)P.N
Reaction energy: -36.0 kcal/mol